Lowest calculated barriers found (electronic energies, gas phase; products apart; machine-learned potential)

Reactions of CO[C@H](OCNO)[C@H](C)[SiH3]
* C/C=C\OCNO.CO[SiH3], activation energy 153 ± 3 kJ/mol, reaction energy -6 ± 3 kJ/mol
* C=NO.CO[C@H](O)[C@H](C)[SiH3], activation energy 240 ± 3 kJ/mol, reaction energy 17 ± 3 kJ/mol
* CO[C@H](OC=N)[C@H](C)[SiH3].O, activation energy 269 ± 3 kJ/mol, reaction energy -151 ± 3 kJ/mol
* CO[C@@H]1OCN[C@@]1(C)[SiH3].O, activation energy 292 ± 9 kJ/mol, reaction energy -142 ± 3 kJ/mol
* CO[C@H](O[C@H](N)O)[C@H](C)[SiH3], activation energy 319 ± 3 kJ/mol, reaction energy -188 ± 3 kJ/mol
* CC([SiH3])C=O.COCNO, activation energy 326 ± 3 kJ/mol, reaction energy 40 ± 3 kJ/mol
Reactions of COC(F)(NC1CC1)SC
* CO/C(=N/C1CC1)SC.F, activation energy 160 ± 3 kJ/mol, reaction energy 28 ± 3 kJ/mol
* CO/C(F)=N/C1CC1.CS, activation energy 203 ± 3 kJ/mol, reaction energy 54 ± 3 kJ/mol
* CO.CS/C(F)=N\C1CC1, activation energy 259 ± 3 kJ/mol, reaction energy 72 ± 3 kJ/mol
* CO.CS/C(F)=N/C1CC1, activation energy 260 ± 3 kJ/mol, reaction energy 62 ± 3 kJ/mol
* CO/C(F)=N\C1CC1.CS, activation energy 267 ± 3 kJ/mol, reaction energy 72 ± 3 kJ/mol
* CF.CSC(=O)NC1CC1, activation energy 282 ± 3 kJ/mol, reaction energy -26 ± 3 kJ/mol
* CC/C=N/C(F)(OC)SC, activation energy 284 ± 3 kJ/mol, reaction energy -43 ± 3 kJ/mol
* CF.COC(=S)NC1CC1, activation energy 347 ± 3 kJ/mol, reaction energy 28 ± 3 kJ/mol
Reactions of O=C/N=C1/COC(=O)C1
* O=C1C=C(/N=C\O)CO1, activation energy 112 ± 3 kJ/mol, reaction energy -5 ± 3 kJ/mol
Reactions of CC(C)=N/C(F)=C/O
* CC1(C)N=C(F)C1O, activation energy 149 ± 2 kJ/mol, reaction energy 14 ± 2 kJ/mol
* C=C(C)N/C(F)=C/O, activation energy 295 ± 2 kJ/mol, reaction energy 24 ± 2 kJ/mol